Easiest reactions found, calculated (gas phase, electronic energies; reactants and products apart)

CNC1C/C1=N\C(=O)O
* C=C(/C=[NH+]/C)/N=C(\[O-])O, reaction energy -0.72 ± 0.03 eV, Ea = 0.32 ± 0.03 eV
* CNC1C=C1N=C(O)O, reaction energy 0.55 ± 0.03 eV, Ea = 1.88 ± 0.03 eV
* CNC1C=C1N=C=O.O, reaction energy 1.21 ± 0.03 eV, Ea = 2.69 ± 0.03 eV
* C/C=N/C.[C-]#[N+]C(=O)O, reaction energy 0.18 ± 0.03 eV, Ea = 3.63 ± 0.09 eV

O=C1CC=CO1.[C]1C=NCN1
* O=C1OC=C[C@@H]1[C@H]1C=NCN1, reaction energy -2.07 ± 0.03 eV, Ea = 0.53 ± 0.03 eV

O=C1C=NO1.OC=S
* O=CSC1NOC1=O, reaction energy -1.07 ± 0.03 eV, Ea = 0.43 ± 0.02 eV

CSc1cc(O)[nH]n1
* CSc1cc(O)n[nH]1, reaction energy -0.10 ± 0.02 eV, Ea = 1.97 ± 0.02 eV
* CSC1=CC(O)N=N1, reaction energy 1.34 ± 0.02 eV, Ea = 2.50 ± 0.03 eV
* CSC1=N[NH2+]C([O-])=C1, reaction energy 0.85 ± 0.02 eV, Ea = 2.63 ± 0.02 eV
* CSc1cc([OH2+])n[n-]1, reaction energy 2.97 ± 0.02 eV, Ea = 3.25 ± 0.03 eV

CON(N)C(C)=C=C=C=O
* COC(=C=C=O)/C(C)=N/N, reaction energy -2.50 ± 0.03 eV, Ea = 0.83 ± 0.03 eV
* C/C(C=C=C=O)=N\N.C=O, reaction energy -1.44 ± 0.03 eV, Ea = 0.99 ± 0.03 eV
* C/C(C=C=C=O)=N/N.C=O, reaction energy -1.55 ± 0.03 eV, Ea = 1.06 ± 0.03 eV
* COC(=O)C#C/C(C)=N/N, reaction energy -2.80 ± 0.03 eV, Ea = 1.49 ± 0.03 eV
* CO[N+](=N)/C(C)=C1C=C\1[O-], reaction energy 0.28 ± 0.03 eV, Ea = 1.54 ± 0.03 eV

C=C(N)/C=C/F
* NC1=CC(F)C1, reaction energy 0.18 ± 0.02 eV, Ea = 1.56 ± 0.02 eV
* CC(=N)/C=C/F, reaction energy -0.15 ± 0.02 eV, Ea = 2.77 ± 0.02 eV
* N=C1CC1CF, reaction energy 0.89 ± 0.02 eV, Ea = 3.16 ± 0.09 eV
* C#CC(=C)N.F, reaction energy 1.15 ± 0.02 eV, Ea = 3.39 ± 0.02 eV
* N=C1CC(F)C1, reaction energy 0.09 ± 0.02 eV, Ea = 3.59 ± 0.02 eV